[R]COC(=O)OC with formonitrile oxide ([3+2] cycloaddition): computed barriers against R (gas phase, electronic energies; relative to separate molecules; lowest routes found; ±0.8 kcal/mol)

R = chloro: C#[N+][O-].COC(=O)OCCl → COC1(OCCl)OC=NO1

barrier relative to R = H, reaction energy (kcal/mol)
tert-butyl: -0.4, -19.3
formyl: -0.4, -19.3
methyl: -0.1, -19.0
H: 0.0, -18.9
chloromethyl: 0.4, -18.4
2-thienyl: 1.4, -17.6
chloro: 2.5, -17.4
(R = H: 26.2 kcal/mol)